Isomers, calculated energies in kcal/mol (gas phase, electronic energies; best shapes found; ±0.4 kcal/mol)

isomer,energy
CCCC(C)(C#N)NC,0.0
CCCC1(C)[C]NCN1,35.2
CC[C@H]1C(=N)[C@]1(C)NC,38.6

---

isomer,energy
C=C1C[C@H](O)[C@H](O)[C@H]1O,0.0
C[C@H]1CO[C@@H](C=O)[C@H]1O,0.0
C=C1C[C@@H](O)[C@H](O)[C@H]1O,0.3
C=C(C)[C@H](O)[C@@H](O)C=O,5.3
C=C(C)C(O)/C(O)=C\O,15.5
C=C(C)[C@H](O)[C@H]1O[C@H]1O,20.5